Calculated reactions, lowest barriers found (electronic energies, gas phase; reactants and products apart)

reactant: C/C=C(\CN)C(C)=O
product: C=C/C(CN)=C(\C)O
reaction energy: 0.28 ± 0.02 eV
barrier: 1.69 ± 0.02 eV

reactant: C/C=C(\CN)C(C)=O
product: CC1=C(CN)C(C)O1
reaction energy: 1.03 ± 0.02 eV
barrier: 2.21 ± 0.02 eV

reactant: C/C=C(\CN)C(C)=O
product: CCC1(C(C)=O)CN1
reaction energy: 0.37 ± 0.02 eV
barrier: 3.48 ± 0.02 eV

* * *

reactant: CC1COPC1.NCC1=CCS1
product: C[C@H]1COP([C@]2(CN)CCS2)C1
reaction energy: -1.34 ± 0.04 eV
barrier: 1.27 ± 0.04 eV

reactant: CC1COPC1.NCC1=CCS1
product: C[C@H]1COP([C@@H]2CS[C@H]2CN)C1
reaction energy: -1.31 ± 0.04 eV
barrier: 2.31 ± 0.04 eV

reactant: CC1COPC1.NCC1=CCS1
product: C[C@H]1CPO[C@H]1[C@H]1CS[C@@H]1CN
reaction energy: -1.21 ± 0.04 eV
barrier: 3.96 ± 0.04 eV

* * *

reactant: CBC.CC(=O)NCC(=O)Cl
product: C[BH-](C)[NH+](CC(=O)Cl)C(C)=O
reaction energy: -0.42 ± 0.03 eV
barrier: 0.06 ± 0.03 eV

* * *

reactant: NN.O=C(Cl)CS
product: Cl.NNC(=O)CS
reaction energy: -0.76 ± 0.02 eV
barrier: 0.04 ± 0.02 eV

* * *

reactant: C1=CCC=C1.O=C(Cl)Cc1ccco1
product: Cl[C@]1(Cc2ccco2)O[C@H]2C=C[C@@H]1C2
reaction energy: -0.25 ± 0.04 eV
barrier: 0.91 ± 0.04 eV

reactant: C1=CCC=C1.O=C(Cl)Cc1ccco1
product: O=C(Cl)C[C@H]1OC=C[C@@H]1C1C=CC=C1
reaction energy: -0.33 ± 0.04 eV
barrier: 1.60 ± 0.04 eV

reactant: C1=CCC=C1.O=C(Cl)Cc1ccco1
product: O=C(Cl)CC1(C2=CCC=C2)C=CCO1
reaction energy: -0.24 ± 0.04 eV
barrier: 2.38 ± 0.04 eV

reactant: C1=CCC=C1.O=C(Cl)Cc1ccco1
product: O=C(Cl)CC1=CC[C@H]([C@@H]2C=C=CC2)O1
reaction energy: 2.46 ± 0.10 eV
barrier: 4.44 ± 0.04 eV

* * *

reactant: NCC1CC1=O.O=C1C=CSC1
product: NC[C@H]1C[C@]1(O)Oc1ccsc1
reaction energy: -0.99 ± 0.04 eV
barrier: 0.72 ± 0.04 eV

reactant: NCC1CC1=O.O=C1C=CSC1
product: O=C1CS[C@H](NC[C@@H]2CC2=O)C1
reaction energy: -0.50 ± 0.04 eV
barrier: 1.73 ± 0.04 eV

reactant: NCC1CC1=O.O=C1C=CSC1
product: NCC1=C(OC2CC(=O)CS2)C1
reaction energy: 0.59 ± 0.04 eV
barrier: 2.13 ± 0.04 eV

* * *

reactant: C=C(Cl)C=C=O.C=C1CN1CS
product: C=C(Cl)/C=C(\[O-])CC1=[N+](CS)C1
reaction energy: 0.39 ± 0.04 eV
barrier: 0.47 ± 0.04 eV

reactant: C=C(Cl)C=C=O.C=C1CN1CS
product: O=C1C=C(Cl)CC2(C1)CN2CS
reaction energy: -2.61 ± 0.04 eV
barrier: 1.02 ± 0.04 eV

reactant: C=C(Cl)C=C=O.C=C1CN1CS
product: O=C1C=C(Cl)CCC12CN2CS
reaction energy: -2.63 ± 0.04 eV
barrier: 1.12 ± 0.04 eV

reactant: C=C(Cl)C=C=O.C=C1CN1CS
product: C=C(Cl)CC(=O)SCN1CC1=C
reaction energy: -1.34 ± 0.04 eV
barrier: 1.75 ± 0.04 eV

* * *

reactant: B.O=C(Cl)CC(F)(F)F
product: BCl.O=CCC(F)(F)F
reaction energy: -1.25 ± 0.03 eV
barrier: 0.45 ± 0.03 eV

reactant: B.O=C(Cl)CC(F)(F)F
product: BF.O=C(Cl)CC(F)F
reaction energy: -1.90 ± 0.03 eV
barrier: 2.21 ± 0.03 eV